Calculated reaction energies (gas phase, electronic energies; reactants and products apart; from a machine-learned potential, ±0.6 kcal/mol)

reactant: C=C/C=C/CC#N.C=P
product: N#CCC1C=CCCP1
reaction energy: -45.0 kcal/mol

reactant: C=C/C=C/CC#N.C=P
product: N#CCC1C=CCPC1
reaction energy: -46.3 kcal/mol

reactant: C=C/C=C/CC#N.C=P
product: C=CC(/C=C/C#N)PC
reaction energy: -26.6 kcal/mol

reactant: C=C/C=C/CC#N.C=P
product: CPCC=C=CCC#N
reaction energy: -14.3 kcal/mol

* * *

reactant: CNNC(C)(F)C(C)C
product: C=C(NNC)C(C)C.F
reaction energy: 19.4 kcal/mol

reactant: CNNC(C)(F)C(C)C
product: CN/N=C(\C)C(C)C.F
reaction energy: 9.0 kcal/mol

reactant: CNNC(C)(F)C(C)C
product: C=N.CC(C)C(C)(N)F
reaction energy: -5.5 kcal/mol

reactant: CNNC(C)(F)C(C)C
product: C.CN/N=C(\F)C(C)C
reaction energy: 11.7 kcal/mol

reactant: CNNC(C)(F)C(C)C
product: CCC.CN/N=C(/C)F
reaction energy: 14.5 kcal/mol

reactant: CNNC(C)(F)C(C)C
product: C.CN/N=C(/F)C(C)C
reaction energy: 16.6 kcal/mol